Calculated relative energies of isomers, kcal/mol (gas phase, electronic energies; best shapes found; ±0.5 kcal/mol)

| isomer | energy |
|---|---|
| O=C1C(O)=CCOC1F | 0.0 |
| O=C1CCOC(F)C1=O | 4.4 |
| O=CCC(=O)C(=O)CF | 7.6 |
| C=CC(=O)C(=O)C(O)F | 8.5 |
| O=CCC(=O)/C(O)=C/F | 9.7 |
| O=CCC(=O)/C(O)=C\F | 11.6 |

| isomer | energy |
|---|---|
| O=C(O)CCC1CC=COC1 | 0.0 |
| C=C1CC(CCC(=O)O)CO1 | 0.9 |
| O=C1C=C(O)CC(CO)CC1 | 10.6 |
| C#CCC(CC)COC(=O)O | 24.5 |
| C#CCC(CO)CCC(=O)O | 25.7 |
| C=C1CC(CO)CC=C(O)O1 | 32.3 |
| OCC1C=C=CC(O)(O)CC1 | 47.5 |